Loss of methanethiol: 6 computed examples (gas phase, electronic energies; products apart; closed-shell steps only)

(barrier, reaction energy; kJ/mol)
- CCCC(C)(N)SC → CCCC(C)=N.CS: 202 ± 2, +70 ± 2
- CC/C(NSC)=C(/C)[SiH3] → C=C([SiH3])C(=N)CC.CS: 208 ± 9, +40 ± 3
- CSC1(C)CCOC1=O → CC1=CCOC1=O.CS: 287 ± 9, +79 ± 3
- CC/C(=C/N)C1(CS)CC1 → CCC(C=N)=C1CC1.CS: 311 ± 3, +125 ± 3
- CSC1(F)CCCSC1 → CS.FC1=CCCSC1: 326 ± 9, +104 ± 3
- CPC(CS)OC(C)C → C/P=C\OC(C)C.CS: 379 ± 3, +78 ± 3